Computed activation energies (gas phase, no zero-point energy; relative to separate molecules; machine-learned potential)

{"reactant": "C/C=C(\\CPC)SN", "reactions_kcal_mol": [{"product": "C=C(CC)SN.C=P", "barrier": 44.0, "error": 0.6}, {"product": "C=C(SN)C(C)PC", "barrier": 51.6, "error": 0.6, "type": "[1,3] shift of a group"}, {"product": "C=CC(=S)CPC.N", "barrier": 64.2, "error": 0.6, "type": "loss of ammonia"}]}

{"reactant": "C=CC=C.Nc1ccc(C=C=O)cc1", "reactions_kcal_mol": [{"product": "C=C[C@@H]1C[C@@H]2C=C(N)[C@H]1C=C2C=C=O", "barrier": 34.5, "error": 1.0, "type": "[4+2] cycloaddition"}, {"product": "C/C=C/CNc1ccc(C=C=O)cc1", "barrier": 65.4, "error": 1.0, "type": "addition"}, {"product": "C=C=CC[C@@H]1C=C(N)C=C[C@H]1C=C=O", "barrier": 67.4, "error": 1.0, "type": "addition"}]}

{"reactant": "C1=CCC=C1.CC(=O)O/C=C/N(C)C", "reactions_kcal_mol": [{"product": "CC(=O)O[C@@H]1[C@@H](N(C)C)[C@@H]2C=C[C@H]1C2", "barrier": 22.2, "error": 1.0, "type": "[4+2] cycloaddition"}, {"product": "CC(=O)O/C=C/N(C)CC1C=CCC1", "barrier": 53.1, "error": 2.2, "type": "addition"}]}